Isomers, calculated energies in kcal/mol (gas phase, no zero-point energy; best shapes found; machine-learned potential, ±0.6 kcal/mol)

| isomer | energy |
|---|---|
| C/N=C(\C#N)C(C)(S)ON | 0.0 |
| CN[C@]1(C#N)S[C@]1(C)ON | 2.4 |
| C/N=C1/C=NSC1(C)ON | 4.3 |

| isomer | energy |
|---|---|
| Nc1n[nH]cc1CCl | 0.0 |
| Nc1[nH]ncc1CCl | 3.0 |
| N=c1[nH][nH]cc1CCl | 22.8 |
| NC1=C(CCl)CN=N1 | 25.4 |
| N=C1[N-][NH+]=CC1CCl | 36.7 |
| NC1=N[NH2+][C-]=C1CCl | 59.7 |